Isomers, calculated energies in kcal/mol (gas phase, electronic energies; best shapes found; from a machine-learned potential)

| isomer | energy |
|---|---|
| CC1=C(O)SCC(N)O1 | 0.0 |
| CC(=O)C(O)S/C=C/N | 2.5 ± 0.6 |
| CC(=O)C(O)SCC=N | 3.3 ± 0.6 |
| C/C(O)=C(\O)S/C=C/N | 12.6 ± 0.6 |
| CC(=C=O)OC(N)CS | 24.8 ± 0.6 |

| isomer | energy |
|---|---|
| C=C1OC(C)(C(=O)Cl)C1=C | 0.0 |
| C=C1O/C(=C(\Cl)OC)C1=C | 33.0 ± 0.7 |
| C#CC(=C)/C(O)=C(/Cl)OC | 34.3 ± 0.7 |

| isomer | energy |
|---|---|
| C=C=CC(=O)SNC=O | 0.0 |
| C=C1C2OCN1SC2=O | 1.8 ± 0.6 |
| C#C/C=C(\O)SNC=O | 12.1 ± 0.6 |
| C#C/C=C(/O)SNC=O | 12.3 ± 0.6 |
| C#CC1OCNSC1=O | 20.6 ± 0.6 |
| O=C1C=C=COCNS1 | 20.7 ± 0.6 |
| C#CC(O)C(=O)SN=C | 29.3 ± 0.6 |
| C#CC(=C=O)OCNS | 53.1 ± 0.6 |
| C1=COC2SNCOC=12 | 63.4 ± 0.6 |

| isomer | energy |
|---|---|
| C/C(=C\S)COC=O | 0.0 |
| CC(C=O)(C=S)CO | 10.9 ± 0.6 |
| C[C@]1(C=S)CO[C@@H]1O | 23.4 ± 0.6 |

| isomer | energy |
|---|---|
| O=CC1(S)CSCS1 | 0.0 |
| OC1SCSCC1=S | 3.0 ± 0.6 |
| OC1(C=S)CSCS1 | 3.6 ± 0.6 |
| OC(S)C1=CSCS1 | 4.0 ± 0.6 |
| O[C@H]1S[C@@]12CSCS2 | 5.0 ± 0.6 |
| OC([S-])C1=[S+]CSC1 | 42.3 ± 2.1 |

| isomer | energy |
|---|---|
| C/C(=C/O)C(=O)C(C)C | 0.0 |
| C/C(C=O)=C(/O)C(C)C | 1.1 ± 0.4 |
| C[C@H]1C[C@](C)(CO)C1=O | 15.3 ± 0.4 |
| CC(C)=C(O)/C(C)=C\O | 17.6 ± 0.4 |